Calculated start, saddle point and product (electronic energies, gas phase; machine-learned potential, ±3 kJ/mol)

CC(=O)CCCC(Cl)OC(F)(F)F → CC(=O)CC/C=C\OC(F)(F)F.Cl (loss of hydrogen chloride)

23
reactant, positions in Å
C 0.31 0.17 -0.03
C -0.21 -1.18 0.46
C -0.36 -2.21 -0.64
Cl 1.24 -2.68 -1.29
C 0.53 1.13 1.12
C 0.89 2.53 0.66
C 1.39 3.48 1.72
O 0.80 2.86 -0.50
O -1.16 -1.65 -1.66
C -1.96 -2.50 -2.33
F -2.87 -3.06 -1.52
F -2.59 -1.82 -3.26
F -1.29 -3.50 -2.91
H 1.25 0.03 -0.57
H -0.39 0.60 -0.74
H -1.19 -1.06 0.92
H 0.46 -1.60 1.21
H -0.81 -3.13 -0.27
H 1.31 0.78 1.80
H -0.37 1.22 1.74
H 0.80 3.38 2.64
H 1.35 4.50 1.35
H 2.42 3.22 1.97

23
transition state, 224 kJ/mol above the reactant
C -0.75 0.54 0.16
C -1.07 -0.88 0.58
C -1.22 -1.90 -0.39
Cl 1.13 -2.91 0.49
C 0.34 1.14 1.04
C 0.82 2.48 0.51
C 1.83 3.21 1.36
O 0.42 2.93 -0.53
O -0.95 -1.64 -1.64
C -0.79 -2.69 -2.56
F -1.35 -3.80 -2.13
F -1.40 -2.30 -3.66
F 0.47 -2.88 -2.79
H -0.40 0.55 -0.87
H -1.65 1.15 0.19
H -1.69 -1.04 1.45
H -0.06 -1.48 0.86
H -1.53 -2.90 -0.13
H 1.20 0.47 1.09
H 0.00 1.28 2.07
H 1.30 3.71 2.17
H 2.34 3.96 0.76
H 2.54 2.52 1.81

23
product, 60 kJ/mol relative to the reactant
C -0.89 0.62 0.02
C -1.26 -0.75 0.49
C -1.32 -1.84 -0.27
Cl 2.16 -2.21 0.97
C 0.28 1.19 0.81
C 0.60 2.62 0.45
C 1.77 3.25 1.15
O -0.07 3.23 -0.36
O -1.02 -1.76 -1.62
C -0.91 -2.95 -2.26
F -2.05 -3.65 -2.22
F -0.61 -2.70 -3.52
F 0.04 -3.71 -1.73
H -0.65 0.61 -1.04
H -1.74 1.29 0.14
H -1.53 -0.89 1.53
H 0.92 -1.98 0.70
H -1.61 -2.81 0.09
H 1.19 0.59 0.66
H 0.09 1.15 1.89
H 1.55 3.35 2.21
H 1.97 4.23 0.73
H 2.65 2.62 1.06

Changing bonds at start, saddle and product (Å; atoms numbered as listed): C2–H17 1.09, 1.21, 2.52; C3–Cl4 1.79, 2.71, 3.70; Cl4–H17 2.84, 1.90, 1.28


C=C(CC[O-])C1CO1 → C=C1CCOC1C[O-]

17
reactant, positions in Å
C 1.36 -0.98 -0.93
C 0.43 -0.33 -0.22
C 0.63 0.16 1.18
C 0.61 1.73 1.27
O -0.57 2.29 0.94
C -0.89 0.01 -0.80
C -1.91 -1.02 -0.99
O -1.19 -0.51 -2.11
H 1.18 -1.26 -1.96
H 2.32 -1.22 -0.49
H -0.19 -0.18 1.82
H 1.58 -0.22 1.57
H 1.47 2.06 0.63
H 0.95 1.94 2.32
H -1.19 1.04 -0.59
H -1.67 -2.04 -0.72
H -2.96 -0.74 -0.95

17
transition state, 51 kJ/mol above the reactant
C 1.29 -1.22 -0.90
C 0.57 -0.34 -0.20
C 0.93 0.07 1.20
C 0.27 1.43 1.44
O -1.03 1.33 1.05
C -0.66 0.30 -0.75
C -1.84 -0.46 -1.08
O -1.09 -0.58 -2.25
H 1.00 -1.50 -1.90
H 2.17 -1.68 -0.46
H 0.47 -0.63 1.90
H 2.01 0.06 1.35
H 0.85 2.20 0.87
H 0.39 1.71 2.51
H -0.61 1.30 -1.14
H -1.98 -1.39 -0.52
H -2.78 0.10 -1.16

17
product, -68 kJ/mol relative to the reactant
C 1.25 -1.20 -0.94
C 0.65 -0.31 -0.16
C 1.01 0.06 1.26
C 0.20 1.33 1.45
O -0.98 1.13 0.70
C -0.58 0.48 -0.53
C -1.72 -0.37 -1.14
O -1.41 -0.79 -2.37
H 0.83 -1.40 -1.92
H 2.11 -1.76 -0.58
H 0.67 -0.71 1.95
H 2.09 0.20 1.40
H 0.76 2.20 1.07
H -0.08 1.53 2.49
H -0.33 1.25 -1.27
H -1.89 -1.19 -0.39
H -2.63 0.28 -1.06

Changing bonds at start, saddle and product (Å; atoms numbered as listed): C6–O8 1.44, 1.80, 2.39; O5–C6 2.88, 2.11, 1.45


CC(=O)CCCC(Cl)CC#N → CC(=O)CCC/C=C/C#N.Cl (loss of hydrogen chloride)

23
reactant, positions in Å
C -1.00 0.23 0.44
C 0.45 0.66 0.30
C 1.33 0.21 1.45
Cl 0.77 0.93 2.99
C -1.83 0.56 -0.81
C -1.44 -0.36 -1.95
C -2.24 -1.62 -2.11
O -0.49 -0.11 -2.66
C 2.78 0.60 1.22
C 3.68 0.05 2.23
N 4.39 -0.41 3.02
H -1.45 0.73 1.30
H -1.05 -0.85 0.64
H 0.50 1.74 0.21
H 0.87 0.24 -0.62
H 1.25 -0.87 1.59
H -1.64 1.59 -1.11
H -2.89 0.44 -0.59
H -2.37 -2.12 -1.15
H -3.24 -1.36 -2.47
H -1.76 -2.29 -2.81
H 2.87 1.69 1.21
H 3.10 0.23 0.24

23
transition state, 238 kJ/mol above the reactant
C -0.94 0.37 0.32
C 0.53 0.66 0.02
C 1.47 0.21 1.05
Cl 0.55 1.53 3.05
C -1.81 0.45 -0.94
C -1.44 -0.67 -1.88
C -2.21 -1.96 -1.76
O -0.52 -0.55 -2.67
C 2.72 0.83 1.27
C 3.78 0.06 1.88
N 4.62 -0.56 2.37
H -1.28 1.08 1.07
H -1.03 -0.62 0.77
H 0.70 1.71 -0.22
H 0.85 0.09 -0.87
H 1.26 -0.70 1.59
H -1.65 1.40 -1.45
H -2.86 0.38 -0.65
H -2.23 -2.28 -0.72
H -3.25 -1.79 -2.06
H -1.76 -2.73 -2.38
H 2.07 1.41 2.20
H 3.04 1.60 0.58

23
product, 63 kJ/mol relative to the reactant
C -0.62 0.17 0.18
C 0.83 0.32 -0.30
C 1.81 -0.07 0.75
Cl 0.11 2.07 3.58
C -1.64 0.47 -0.92
C -1.57 -0.58 -2.01
C -2.44 -1.80 -1.82
O -0.83 -0.46 -2.96
C 2.76 0.74 1.23
C 3.70 0.30 2.22
N 4.45 -0.03 3.03
H -0.79 0.85 1.02
H -0.77 -0.84 0.56
H 1.01 1.35 -0.62
H 0.98 -0.31 -1.18
H 1.74 -1.08 1.14
H -1.42 1.44 -1.37
H -2.64 0.50 -0.49
H -2.39 -2.16 -0.79
H -3.47 -1.52 -2.02
H -2.14 -2.58 -2.51
H 1.04 1.38 3.03
H 2.88 1.75 0.87

Changing bonds at start, saddle and product (Å; atoms numbered as listed): C3–Cl4 1.79, 2.57, 3.93; C9–H22 1.09, 1.27, 2.57; Cl4–H22 2.86, 1.75, 1.28